Computed reactions and barriers (gas phase, electronic energies; products apart, ions in contact)

reactant: C/C=C1/[C@H]2C[C@:1]([NH2:2])([Cl:3])[C@@H]1CO2
product: C/C=C1/[C@H]2C[C:1](=[NH:2])[C@@H]1CO2.[ClH:3]
bonds: broken C1–Cl3, N2–H4; formed Cl3–H4
reaction energy: 65 ± 3 kJ/mol
barrier: 94 ± 3 kJ/mol

reactant: C/[CH:1]=C1/[C@H]2C[C@@:2](Cl)([NH2:3])[C@@H:4]1CO2
product: C[CH2:1]C1=[CH:4]COC1C[C:2](Cl)=[NH:3]
bonds: broken C2–C4, N3–H5; formed C1–H5
reaction energy: 1 ± 3 kJ/mol
barrier: 230 ± 3 kJ/mol

reactant: C/[CH:1]=C1\[C@@H]2[C@@](N)(Cl)C[C@H:2]1[O:4][CH2:3]2
product: C[CH2:1]C1=[CH:2]C[C@](N)(Cl)[C@@H]1[CH:3]=[O:4]
bonds: broken C2–O4, C3–H5; formed C1–H5
reaction energy: -41 ± 3 kJ/mol
barrier: 277 ± 9 kJ/mol


reactant: N=C1CC[C:1](=C=O)C1(CO)[SH:2]
product: N=C1CC[C@@H:1](C#[O+])[C@]1(CO)[S-:2]
bonds: broken S2–H3; formed C1–H3
reaction energy: 144 ± 3 kJ/mol
barrier: 171 ± 3 kJ/mol

reactant: N=C1CC[C:1](=[C:2]=O)C1(S)C[OH:3]
product: N=C1CC[C@@H:1]2[C@@]1(S)C[O:3][C:2]2=O
bonds: broken O3–H4; formed C1–H4, C2–O3
reaction energy: -132 ± 3 kJ/mol
barrier: 224 ± 3 kJ/mol

reactant: O=C=C1C[CH2:3][C:2](=[NH:1])C1(S)CO
product: O=C=C(C[CH3:3])C(S)(CO)[C:2]#[N:1]
bonds: broken N1–H4, C2–C3; formed C3–H4
reaction energy: 27 ± 3 kJ/mol
barrier: 414 ± 3 kJ/mol


reactant: CCOC(C=[C:2]1CC1)=[C:1]=O
product: CCOC1=C[C:2]2(CC2)[C:1]1=O
bonds: formed C1–C2
reaction energy: -91 ± 2 kJ/mol
barrier: 79 ± 2 kJ/mol

reactant: O=[C:4]=C(C=C1CC1)[O:3][CH2:2][CH3:1]
product: O=[CH:4]C(C=C1CC1)=[O:3].[CH2:1]=[CH2:2]
bonds: broken C1–H5, C2–O3; formed C4–H5
reaction energy: -3 ± 2 kJ/mol
barrier: 189 ± 2 kJ/mol

reactant: C[CH2:1][O:2][C:3](=C=O)C=[C:4]1CC1
product: C[CH:1]=[O:2].O=C=[C:3]=C[CH:4]1CC1
bonds: broken C1–H5, O2–C3; formed C4–H5
reaction energy: -9 ± 2 kJ/mol
barrier: 221 ± 2 kJ/mol

reactant: CCO[C:1](=[C:2]=O)[CH:3]=[C:4]1CC1
product: CCO[C@:1]12[C:2](=O)[C@H:3]1[C:4]21CC1
bonds: formed C1–C4, C2–C3
reaction energy: 23 ± 2 kJ/mol
barrier: 235 ± 2 kJ/mol


reactant: C[N:1]1CC[CH2:2][C:3](C)([Cl:4])C1
product: C[NH+:1]1CC[CH:2]=[C:3](C)C1.[Cl-:4]
bonds: broken C2–H5, C3–Cl4; formed N1–H5
reaction energy: 19 ± 3 kJ/mol
barrier: 226 ± 3 kJ/mol

reactant: CN1CC[CH2:1][C:2](C)(Cl)[CH2:3]1
product: CN(CC[CH3:1])/[CH:3]=[C:2](/C)Cl
bonds: broken C1–C2, C3–H4; formed C1–H4
reaction energy: 98 ± 3 kJ/mol
barrier: 413 ± 9 kJ/mol